Loss of dimethylamine, calculated (gas phase, no zero-point energy; products apart; closed-shell steps only; from a machine-learned potential, ±0.7 kcal/mol)

reaction energy in kcal/mol
- CNCC(O)(C=N)N(C)C → CNC.CNCC(=O)C=N: 15.0
- C=CNC(N)(CO)N(C)C → C=CNC(=N)CO.CNC: 9.4
- CNCC(O)(C=N)N(C)C → CN(C)C([O-])=C=[NH2+].CNC: 29.3
- CCOCCCNC → C=COCC.CNC: 20.7